Lowest calculated barriers found (gas phase, electronic energies; relative to separate molecules; products apart, ions in contact; closed-shell steps only)

{
  "reactant": "CCC(C)([O-])OC",
  "reactions_kcal_mol": [
    {
      "product": "[CH2-]C(O)(CC)OC",
      "barrier": 45.4,
      "reaction_energy": 32.6,
      "error": 0.3,
      "type": "[1,3] hydrogen shift"
    },
    {
      "product": "C[CH-]C(C)(O)OC",
      "barrier": 47.4,
      "reaction_energy": 34.8,
      "error": 0.3,
      "type": "[1,3] hydrogen shift"
    },
    {
      "product": "COC1(C)CO1.[CH3-]",
      "barrier": 82.1,
      "reaction_energy": 77.1,
      "error": 0.4
    }
  ]
}
{
  "reactant": "C#CSC(=C)OC(C)N",
  "reactions_kcal_mol": [
    {
      "product": "C#CSC(C)=O.CC=N",
      "barrier": 24.6,
      "reaction_energy": -3.0,
      "error": 0.6
    },
    {
      "product": "C#CS.C=C=O.CC=N",
      "barrier": 29.5,
      "reaction_energy": 28.8,
      "error": 0.6
    },
    {
      "product": "C#CSC(=C)O.C=CN",
      "barrier": 36.9,
      "reaction_energy": 17.7,
      "error": 0.6
    }
  ]
}
{
  "reactant": "COC(C)([O-])COC(F)(F)F",
  "reactions_kcal_mol": [
    {
      "product": "COC1(C)CO1.[O-]C(F)(F)F",
      "barrier": 13.0,
      "reaction_energy": -7.3,
      "error": 0.8
    },
    {
      "product": "COC(C)(O)[CH-]OC(F)(F)F",
      "barrier": 43.8,
      "reaction_energy": 29.6,
      "error": 0.8,
      "type": "[1,3] hydrogen shift"
    },
    {
      "product": "[CH2-]C(O)(COC(F)(F)F)OC",
      "barrier": 47.5,
      "reaction_energy": 34.2,
      "error": 0.8,
      "type": "[1,3] hydrogen shift"
    },
    {
      "product": "COC1(C)COC(F)(F)O1.[F-]",
      "barrier": 55.9,
      "reaction_energy": -7.6,
      "error": 0.8,
      "type": "loss of fluoride"
    }
  ]
}
{
  "reactant": "CC(C)[C@@]1(O)O[C@]1(C)F",
  "reactions_kcal_mol": [
    {
      "product": "CC(C)C(=O)C(C)(O)F",
      "barrier": 26.1,
      "reaction_energy": -18.2,
      "error": 0.6
    }
  ]
}
{
  "reactant": "C/C(C#N)=C1/COC1C",
  "reactions_kcal_mol": [
    {
      "product": "C=C/C(CO)=C(\\C)C#N",
      "barrier": 63.1,
      "reaction_energy": -9.4,
      "error": 0.6
    },
    {
      "product": "CC(=C=N)C1=COC1C",
      "barrier": 63.2,
      "reaction_energy": 26.0,
      "error": 0.7,
      "type": "[1,5] hydrogen shift"
    },
    {
      "product": "CC(=C=N)[C@@]12CO[C@@H]1C2",
      "barrier": 101.8,
      "reaction_energy": 41.4,
      "error": 0.6
    }
  ]
}
{
  "reactant": "C/N=C1\\CSN1.C[C@@H]1C[C@@]12NS2",
  "reactions_kcal_mol": [
    {
      "product": "CN=C=[NH+]SCN[C@]1([S-])C[C@H]1C",
      "barrier": 62.9,
      "reaction_energy": 13.3,
      "error": 2.2
    }
  ]
}
{
  "reactant": "CNN/C(C)=C1/CN1",
  "reactions_kcal_mol": [
    {
      "product": "C=C([NH-])/C(C)=[NH+]/NC",
      "barrier": 28.0,
      "reaction_energy": -2.1,
      "error": 0.6,
      "type": "ring opening"
    },
    {
      "product": "CN/N=C(\\C)[C-]1C[NH2+]1",
      "barrier": 33.6,
      "reaction_energy": 22.1,
      "error": 0.6,
      "type": "[1,4] hydrogen shift"
    },
    {
      "product": "C=N.CC(=N)C1CN1",
      "barrier": 38.4,
      "reaction_energy": -20.4,
      "error": 0.6
    }
  ]
}
{
  "reactant": "OC1=C(Cl)N(O)O1",
  "reactions_kcal_mol": [
    {
      "product": "O=C(O)/C(Cl)=N/O",
      "barrier": 2.2,
      "reaction_energy": -77.6,
      "error": 0.5,
      "type": "ring opening"
    },
    {
      "product": "O=C(O)/C(Cl)=N\\O",
      "barrier": 9.6,
      "reaction_energy": -74.2,
      "error": 2.1,
      "type": "ring opening"
    }
  ]
}